Computed reactant, transition state and product (gas phase, electronic energies; ±0.5 kcal/mol)

C=C=C=C(O)CS → C=C=CC1(O)CS1

Reactant (Å):
C -2.7 -1.4 -0.2
C -1.7 -0.6 -0.2
C -0.7 0.1 -0.1
C 0.4 0.9 -0.0
O 0.4 2.2 -0.5
C 1.8 0.5 0.5
S 1.8 -1.2 1.3
H -2.7 -2.4 0.1
H -3.6 -1.1 -0.6
H 1.2 2.6 -0.4
H 2.1 1.1 1.3
H 2.5 0.5 -0.3
H 1.3 -1.8 0.2

Transition state (Å), 28.4 kcal/mol above it:
C -2.7 -1.1 -0.3
C -1.5 -0.8 -0.3
C -0.2 -0.5 -0.1
C 0.6 0.6 0.1
O 0.1 1.8 -0.2
C 2.0 0.4 0.6
S 2.1 -1.3 1.1
H -3.1 -1.8 0.4
H -3.4 -0.8 -1.1
H 0.8 2.5 -0.2
H 2.1 1.1 1.4
H 2.7 0.7 -0.2
H 0.6 -1.4 0.1

Product (Å), at -11.0 kcal/mol:
C -2.6 -0.7 -0.7
C -1.3 -0.7 -0.5
C -0.0 -0.7 -0.4
C 0.7 0.2 0.5
O -0.1 1.1 1.1
C 2.1 0.5 0.2
S 2.0 -0.6 1.6
H -3.3 -1.3 -0.0
H -3.1 -0.0 -1.4
H 0.4 1.5 1.9
H 2.4 1.5 0.4
H 2.5 0.1 -0.7
H 0.6 -1.5 -0.9

Changing bonds at start, saddle and product (Å; atoms numbered as listed): S7–H13 1.34, 1.81, 3.03; C3–H13 2.81, 1.23, 1.08; C4–S7 2.81, 2.67, 1.85